Reactions found by calculation (gas phase, electronic energies; reactants and products apart; closed-shell steps only; from a machine-learned potential)

C/C=C\[CH:1]1C=C(C)[C:2]1=O>>C/C=C\[CH:1]=C\C(C)=[C:2]=O
broken C1–C2
Ea = 108 ± 2 kJ/mol   ΔE = -19 ± 2 kJ/mol

CC1=C[CH:2](/C=C\[CH3:1])[C:3]1=O>>C/C(=C/[CH:2]=C/C=[CH2:1])[CH:3]=O
broken C1–H4, C2–C3; formed C3–H4
Ea = 258 ± 2 kJ/mol   ΔE = -31 ± 2 kJ/mol

CC1=[CH:3][CH:2](/C=C\[CH3:1])C1=O>>CC(C(=O)/[CH:2]=C/C=[CH2:1])=[CH2:3]
broken C1–H4, C2–C3; formed C3–H4
Ea = 281 ± 2 kJ/mol   ΔE = -32 ± 2 kJ/mol

* * *

C=[C:1]=[C:2](O)C(C)C(=O)[CH:3]=[S:4]>>C=[C:1]1[C@:2]2(O)[C@H](C)C(=O)[C@H:3]1[S:4]2
formed C1–C3, C2–S4
Ea = 85 ± 3 kJ/mol   ΔE = -110 ± 3 kJ/mol

C=[C:1]=C(C(C)[C:3](C=S)=[O:4])[OH:2]>>C=[C:1]1C(=[O:2])[C@H](C)[C@:3]1(C=S)[OH:4]
broken O2–H5; formed C1–C3, O4–H5
Ea = 119 ± 3 kJ/mol   ΔE = -66 ± 3 kJ/mol

C=C=C(C(C)C(=O)[CH:2]=[S:3])[OH:1]>>C=C=C1[C@H](C)C(=O)[C@H:2]([SH:3])[O:1]1
broken O1–H4; formed O1–C2, S3–H4
Ea = 135 ± 3 kJ/mol   ΔE = -38 ± 3 kJ/mol

* * *

CCC1S[NH:1][O:2]/C1=C\O>>CCC([S+]=[NH:1])/C(=C/O)[O-:2]
broken N1–O2
Ea = 50 ± 3 kJ/mol   ΔE = -44 ± 9 kJ/mol

O/[CH:4]=C1\ONS[CH:3]1[CH2:2][CH3:1]>>O[CH2:4]C1=[CH:3]SNO1.[CH2:1]=[CH2:2]
broken C1–H5, C2–C3; formed C4–H5
Ea = 271 ± 3 kJ/mol   ΔE = +113 ± 3 kJ/mol

* * *

CCC/[N:4]=[CH:5]/Cl.O1[CH:2]2[C-]([OH:1])[S+:3]12>>CCC[N:4]([CH:2]1O[S:3]C1=[O:1])[CH2:5]Cl
broken O1–H6, C2–S3; formed C2–N4, H6–C5
Ea = 143 ± 3 kJ/mol   ΔE = -186 ± 3 kJ/mol

CC[CH2:4]/N=[CH:5]/Cl.O[C-:1]1[CH:2]2O[S+:3]12>>CC/[CH:4]=N/[C@H:5](Cl)[C@@:1]1(O)[CH2:2]O[S:3]1
broken C2–S3, C4–H6; formed C1–C5, C2–H6
Ea = 146 ± 3 kJ/mol   ΔE = -128 ± 3 kJ/mol

C[CH2:4][CH2:5]/N=[CH:6]/Cl.O[C-:1]1[CH:2]2O[S+:3]12>>C[CH2:4][C@H:2]1O[S:3][C@@:1]1(O)[C@@H:6](Cl)N=[CH2:5]
broken C2–S3, C4–C5; formed C1–C6, C2–C4
Ea = 291 ± 9 kJ/mol   ΔE = -127 ± 3 kJ/mol

* * *

C(/C=C/[SH:2])=[CH2:1].FC1([OH:3])CCO1>>C(/C=C\[CH3:1])=[S:2].FC1([OH:3])CCO1
broken S2–H4, O3–H5; formed C1–H5, H4–O3
Ea = 164 ± 3 kJ/mol   ΔE = -10 ± 3 kJ/mol

OC1(F)C[CH2:3]O1.S/[CH:2]=C/C=[CH2:1]>>O[C@@]1(F)C[C@H:3]([C@H:2](S)/C=C\[CH3:1])O1
broken C3–H4; formed C1–H4, C2–C3
Ea = 212 ± 9 kJ/mol   ΔE = -100 ± 3 kJ/mol

FC1([OH:3])CCO1.S/[CH:2]=C/C=[CH2:1]>>FC1([O:3][CH2:1]/C=C\[CH2:2]S)CCO1
broken O3–H4; formed C1–O3, C2–H4
Ea = 217 ± 3 kJ/mol   ΔE = -31 ± 3 kJ/mol

C=C/[CH:1]=[CH:2]/S.FC1([OH:3])CCO1>>C=C[C@H:1]([CH2:2]S)[O:3][C@]1(F)CCO1
broken O3–H4; formed C1–O3, C2–H4
Ea = 225 ± 3 kJ/mol   ΔE = -40 ± 3 kJ/mol

* * *

CCOC[C:2]1(Cl)[BH2-:1][NH2+:3]1>>CCOC[CH:2](Cl)[BH:1][NH2:3]
broken B1–H4, C2–N3; formed C2–H4
Ea = 172 ± 2 kJ/mol   ΔE = -164 ± 2 kJ/mol

* * *

CC1(O)[CH:3]=C[NH:4]1.OC(CF)[C:2]#[N:1]>>C[C@]1(O)[C@@H:3]([C:2]([C@@H](O)CF)=[NH:1])C=[N:4]1
broken N4–H5; formed N1–H5, C2–C3
Ea = 120 ± 4 kJ/mol   ΔE = -88 ± 4 kJ/mol

CC1(O)N[CH:4]=[CH:3]1.O[CH:2](C#[N:1])CF>>C[C@]1(O)N[C@@H:4]([N:1]=C=[C:2](O)CF)[CH2:3]1
broken C2–H5; formed N1–C4, H5–C3
Ea = 134 ± 4 kJ/mol   ΔE = -15 ± 4 kJ/mol

CC1([OH:3])C=CN1.OC(CF)[C:2]#[N:1]>>C[C@@]1([O:3][C:2]([C@@H](O)CF)=[NH:1])C=CN1
broken O3–H4; formed N1–H4, C2–O3
Ea = 226 ± 4 kJ/mol   ΔE = -49 ± 4 kJ/mol

* * *

C/N=[C:1]1\[CH2:2][CH2:3][CH:4]1CCO>>CN=[C:1]=[CH:4]CCO.[CH2:2]=[CH2:3]
broken C1–C2, C3–C4
Ea = 274 ± 3 kJ/mol   ΔE = +148 ± 3 kJ/mol

C/N=[C:1]1\[CH2:2]C[CH:3]1CCO>>C/N=[CH:1]\[C@H:2]1C[C@H:3]1CCO
broken C1–C3, C2–H4; formed C1–H4, C2–C3
Ea = 335 ± 9 kJ/mol   ΔE = +49 ± 3 kJ/mol

C/[N:1]=C1\CC[CH:2]1CCO>>C[NH:1]C1=[C:2](CCO)CC1
broken C2–H3; formed N1–H3
Ea = 368 ± 3 kJ/mol   ΔE = +39 ± 3 kJ/mol